Calculated reaction path (electronic energies, gas phase; ±3 kJ/mol)

C[C@@H](O)[C@@](C)(F)[C@@H](O)CO → C=C([C@@H](C)O)[C@@H](O)CO.F (loss of hydrogen fluoride)

23
reactant, positions in Å
C 1.6 -0.6 -1.4
C 1.2 0.4 -0.3
O 2.0 1.6 -0.4
C -0.3 0.7 -0.2
C -0.5 1.8 0.9
F -0.6 1.3 -1.4
C -1.2 -0.5 -0.0
O -1.4 -1.2 -1.2
C -0.8 -1.5 1.0
O -0.6 -0.9 2.3
H 2.7 -0.7 -1.4
H 1.3 -0.1 -2.4
H 1.1 -1.5 -1.3
H 1.5 -0.0 0.7
H 1.7 2.0 -1.3
H -0.3 1.4 1.9
H -1.6 2.1 0.8
H 0.1 2.6 0.7
H -2.2 -0.1 0.3
H -1.5 -0.5 -1.9
H 0.2 -2.0 0.7
H -1.5 -2.3 1.0
H -0.5 -1.6 2.9

23
transition state, 212 kJ/mol above the reactant
C 1.5 -0.5 -1.4
C 1.3 0.5 -0.3
O 1.7 1.8 -0.6
C -0.1 0.6 0.3
C -0.5 1.7 1.0
F -0.8 1.5 -1.6
C -1.1 -0.6 0.2
O -1.3 -1.0 -1.1
C -0.7 -1.7 1.0
O -0.5 -1.2 2.4
H 2.6 -0.5 -1.6
H 1.0 -0.2 -2.3
H 1.2 -1.5 -1.2
H 1.9 0.2 0.6
H 1.1 2.1 -1.3
H -1.4 1.7 1.6
H -0.9 2.0 -0.2
H 0.3 2.5 1.2
H -2.1 -0.2 0.6
H -1.3 -0.2 -1.7
H 0.3 -2.1 0.6
H -1.4 -2.5 1.0
H -0.3 -2.0 2.9

23
product, 51 kJ/mol relative to the reactant
C 1.5 -0.2 -1.4
C 1.3 0.4 -0.1
O 2.0 1.6 -0.0
C -0.1 0.6 0.3
C -0.6 1.8 0.7
F -1.8 1.5 -2.1
C -1.1 -0.6 0.4
O -1.3 -1.2 -0.9
C -0.4 -1.8 1.2
O -0.1 -1.3 2.5
H 2.5 -0.3 -1.7
H 1.0 0.4 -2.2
H 1.0 -1.2 -1.5
H 1.8 -0.2 0.7
H 1.9 2.1 -0.8
H -1.6 1.9 1.0
H -1.3 1.6 -1.3
H 0.0 2.7 0.7
H -2.0 -0.3 0.9
H -1.7 -0.5 -1.4
H 0.4 -2.1 0.7
H -1.2 -2.6 1.2
H 0.2 -2.0 3.0

Changing bonds at start, saddle and product (Å; atoms numbered as listed): C4–F6 1.42, 2.23, 3.03; C5–H17 1.09, 1.22, 2.10; F6–H17 2.57, 1.52, 0.93